Computed reactions, easiest found (gas phase, no zero-point energy; relative to the pair in contact; products in contact; machine-learned potential, ±0.7 kcal/mol)

product, barrier, reaction energy (kcal/mol)

Start: FCc1ccco1.[OH-]
F[CH-]c1ccco1.O	1.8	-2.4
FCc1c[c-]co1.O	3.7	0.4
OC1(CF)C=C[CH-]O1	6.9	3.0
OC1C=C[C-](CF)O1	8.1	-2.8

Start: Clc1ccc(-c2ccco2)cc1.[OH-]
Clc1ccc(-c2[c-]cco2)cc1.O	5.7	3.0
Clc1ccc(-c2c[c-]co2)cc1.O	10.8	6.6

Start: CC#Cc1ccco1.C[S-]
CS/C(C)=[C-]\c1ccco1	8.7	1.7
C/[C-]=C(\SC)c1ccco1	14.1	10.1
C=C=Cc1ccco1.C[S-]	18.5	3.4
CSC(C)=C=C=C/C=C\[O-]	19.9	-5.2
CSC.[C-]#Cc1ccco1	47.2	18.4